Computed reactions and barriers (electronic energies, gas phase; reactants and products apart; closed-shell steps only)

reactant: CC(C(=O)C(=[S:3])[CH2:4]C)[CH:2]=[CH2:1]
product: CC1C(=O)/C(=[CH:4]\C)[S:3][CH2:1][CH2:2]1
bonds: broken C4-H5; formed C1-S3, C2-H5
barrier: 40.7 ± 0.7 kcal/mol
reaction energy: -19.1 ± 0.7 kcal/mol

reactant: C=C[CH:1](C)C(=O)C(CC)=[S:2]
product: C=C/[C:1](C)=C(/[O-])C(CC)=[SH+:2]
bonds: broken C1-H3; formed S2-H3
barrier: 47.8 ± 2.1 kcal/mol
reaction energy: 37.7 ± 2.1 kcal/mol

reactant: C=CC(C)[C:1](C(=[S:3])[CH2:4]C)=[O:2]
product: C=C[C@@H](C)[C@:1]1([OH:2])/C(=[CH:4]\C)[S:3]1
bonds: broken C4-H5; formed C1-S3, O2-H5
barrier: 48.8 ± 0.8 kcal/mol
reaction energy: 15.4 ± 0.7 kcal/mol

reactant: CC(C(=O)C(=S)C[CH3:3])[CH:2]=[CH2:1]
product: CC1C(=O)C(=S)C[CH2:3][CH2:1][CH2:2]1
bonds: broken C3-H4; formed C1-C3, C2-H4
barrier: 98.0 ± 0.7 kcal/mol
reaction energy: -16.9 ± 0.7 kcal/mol

---

reactant: Br[C:3]1=[CH:4][C@@H]2C[C@@H]21.C1C(=[S:1])[NH:2]1
product: Br[C@H:3]1[C@H]2C[C@H]2[C@@H:4]1[S:1]C1=[N:2]C1
bonds: broken N2-H5; formed S1-C4, H5-C3
barrier: 14.5 ± 0.7 kcal/mol
reaction energy: -37.0 ± 0.7 kcal/mol

reactant: Br[C:3]1=[CH:4][C@@H]2C[C@@H]21.C1C(=[S:1])[NH:2]1
product: Br[C@@:3]1([S:1]C2=[N:2]C2)[C@H]2C[C@H]2[CH2:4]1
bonds: broken N2-H5; formed S1-C3, H5-C4
barrier: 17.2 ± 0.8 kcal/mol
reaction energy: -35.2 ± 0.7 kcal/mol

reactant: Br[C:3]1=[CH:4][C@@H]2C[C@@H]21.N1C(=[S:1])[CH2:2]1
product: Br[C@H:3]1[C@H]2C[C@H]2[C@@H:4]1[S:1]C1=[CH:2]N1
bonds: broken C2-H5; formed S1-C4, H5-C3
barrier: 38.5 ± 0.8 kcal/mol
reaction energy: -0.9 ± 0.7 kcal/mol

---

reactant: CC(CCN)[CH2:1][NH:2][OH:3]
product: CC(CCN)[CH:1]=[NH:2].[OH2:3]
bonds: broken C1-H4, N2-O3; formed O3-H4
barrier: 60.5 ± 0.6 kcal/mol
reaction energy: -27.6 ± 0.6 kcal/mol

reactant: CC(CNO)[CH2:1][CH2:2][NH2:3]
product: CC(CNO)[CH:1]=[CH2:2].[NH3:3]
bonds: broken C1-H4, C2-N3; formed N3-H4
barrier: 69.6 ± 0.6 kcal/mol
reaction energy: 13.9 ± 0.6 kcal/mol

reactant: C[CH:1](CCN)[CH2:2][NH:3][OH:4]
product: C[CH:1](CCN)[NH:3][CH2:2][OH:4]
bonds: broken C1-C2, N3-O4; formed C1-N3, C2-O4
barrier: 84.7 ± 0.6 kcal/mol
reaction energy: -30.2 ± 0.6 kcal/mol

---

reactant: C[NH:1][CH:2](SCO)[SH:3]
product: C/[N:1]=[CH:2]/SCO.[SH2:3]
bonds: broken N1-H4, C2-S3; formed S3-H4
barrier: 31.4 ± 0.5 kcal/mol
reaction energy: 9.2 ± 0.5 kcal/mol

reactant: C[NH:1]C(SCO)[SH:2]
product: C[NH2+:1]C(SCO)[S-:2]
bonds: broken S2-H3; formed N1-H3
barrier: 31.6 ± 0.5 kcal/mol
reaction energy: 8.9 ± 0.5 kcal/mol

reactant: CN[CH:1]([SH:2])[S:3]CO
product: CN[CH:1]=[S:2].OC[SH:3]
bonds: broken C1-S3, S2-H4; formed S3-H4
barrier: 34.4 ± 0.5 kcal/mol
reaction energy: 4.2 ± 0.5 kcal/mol

reactant: CNC(S)[S:1][CH2:2][OH:3]
product: CNC(S)[SH:1].[CH2:2]=[O:3]
bonds: broken S1-C2, O3-H4; formed S1-H4
barrier: 59.4 ± 0.5 kcal/mol
reaction energy: 21.1 ± 0.5 kcal/mol

---

reactant: CCC(Cl)C(=O)C[CH2:1][CH2:2][Cl:3]
product: CCC(Cl)C(=O)C[CH:1]=[CH2:2].[ClH:3]
bonds: broken C1-H4, C2-Cl3; formed Cl3-H4
barrier: 63.4 ± 0.7 kcal/mol
reaction energy: 20.4 ± 0.7 kcal/mol

reactant: CCC(Cl)C(=[O:1])[CH2:2][CH2:3][CH2:4]Cl
product: CCC(Cl)C([OH:1])=[CH2:2].Cl[CH:4]=[CH2:3]
bonds: broken C2-C3, C4-H5; formed O1-H5
barrier: 65.5 ± 0.7 kcal/mol
reaction energy: 36.2 ± 0.7 kcal/mol

reactant: CC[CH:1](Cl)C(CCCCl)=[O:2]
product: CC/[C:1](Cl)=C(/CCCCl)[OH:2]
bonds: broken C1-H3; formed O2-H3
barrier: 69.4 ± 0.7 kcal/mol
reaction energy: 11.3 ± 0.7 kcal/mol

reactant: CCC(Cl)C(=[O:1])[CH2:2]CCCl
product: CCC(Cl)/C([OH:1])=[CH:2]\CCCl
bonds: broken C2-H3; formed O1-H3
barrier: 71.9 ± 0.7 kcal/mol
reaction energy: 11.2 ± 0.7 kcal/mol

reactant: CCC(Cl)C(=[O:1])[CH2:2]CCCl
product: CCC(Cl)/C([OH:1])=[CH:2]/CCCl
bonds: broken C2-H3; formed O1-H3
barrier: 75.0 ± 0.7 kcal/mol
reaction energy: 9.1 ± 0.7 kcal/mol

---

reactant: C[C@@H]1[C@H](C)[C:5](=C=N)[O:4][C@H:3]1[O:2][CH3:1]
product: C[C@H]([C@H](C)[CH:5]=C=N)[CH:3]=[O:4].[CH2:1]=[O:2]
bonds: broken C1-H6, O2-C3, O4-C5; formed C5-H6
barrier: 91.2 ± 0.8 kcal/mol
reaction energy: 13.4 ± 0.8 kcal/mol